Isomers, calculated energies in kJ/mol (electronic energies, gas phase; best shapes found; from a machine-learned potential, ±2 kJ/mol)

COC(=O)C1(Cl)CN1  0
COC1(Cl)NCC1=O  42
COC1=NCC1(O)Cl  45
COC1(O)NC=C1Cl  102
CO[C@]12NC[C@@]1(Cl)O2  160